Isomers, calculated energies in eV (gas phase, electronic energies; best shapes found)

| isomer | energy |
|---|---|
| N=C(C(=O)O)C1SS1 | 0.00 |
| O=c1sscc1NO | 1.06 ± 0.03 |
| O=C1ONC1C1SS1 | 1.90 ± 0.03 |
| O=C/C(=N/O)C1SS1 | 2.04 ± 0.03 |
| O=C=C(NO)C1SS1 | 2.78 ± 0.03 |

| isomer | energy |
|---|---|
| C/C=C\C=C=C(F)C=O | 0.00 |
| C/C=C\C#C/C(F)=C/O | 0.12 ± 0.03 |
| C=CC=C=C/C(F)=C/O | 0.25 ± 0.03 |
| CC=C=C=C=C(F)CO | 1.21 ± 0.03 |
| C[C@H]1C=C=C=C(F)[C@H]1O | 1.87 ± 0.03 |

| isomer | energy |
|---|---|
| C[C@]1(CBr)OCS[C@@H]1Cl | 0.00 |
| CC(CO)(CBr)C(=S)Cl | 0.31 ± 0.03 |
| C/C(CBr)=C(/Cl)SCO | 0.40 ± 0.03 |

| isomer | energy |
|---|---|
| C/C=C1\CCC[C@@H](C=O)[C@@H]1C | 0.00 |
| C[C@@H]1[C@H]2O[C@]3(C)[C@H]2CCC[C@H]13 | 0.59 ± 0.02 |
| CC1=C2CCC[C@H]1[C@H](O)[C@H]2C | 1.89 ± 0.02 |

| isomer | energy |
|---|---|
| C=C1C/C1=C(C#CC)/C=N/C | 0.00 |
| C=C1C/C1=C(C#CC)\C=N\C | 0.06 ± 0.03 |
| C=C1CC12C(C#CC)=CN2C | 0.54 ± 0.03 |

| isomer | energy |
|---|---|
| CC1(C=O)NNCC1=S | 0.00 |
| C[C@]12C(=S)CNN1[C@@H]2O | 0.60 ± 0.03 |
| CC1=C([S-])CN/[N+]1=C/O | 0.63 ± 0.03 |

| isomer | energy |
|---|---|
| C1CC2=C(C1)N=NC2 | 0.00 |
| C#C/C(CC)=N\N=C | 1.67 ± 0.02 |
| CCC1=C=CCN=N1 | 3.07 ± 0.09 |

| isomer | energy |
|---|---|
| N=C1CCC2=C1CNC2 | 0.00 |
| NC1=C2CNCC2=CC1 | 0.26 ± 0.03 |
| C=NCC1=C(N)CC=C1 | 0.51 ± 0.03 |
| NC1C=CC2=C1CNC2 | 0.59 ± 0.03 |
| C/C=C1/CNCC1=C=N | 1.05 ± 0.03 |
| [NH-]C1=C2C[NH2+]CC2=CC1 | 2.31 ± 0.03 |

| isomer | energy |
|---|---|
| C=C(CF)B(C)C#CC | 0.00 |
| CC#CBC/C(C)=C\F | 0.51 ± 0.03 |
| C=C(CF)CBC#CC | 0.59 ± 0.03 |
| CC#CB1CC1(C)CF | 0.98 ± 0.03 |
| CC=C=BC/C(C)=C\F | 1.31 ± 0.03 |
| CC=C=BC/C(C)=C/F | 1.33 ± 0.03 |
| C=C(CF)CB=C=CC | 1.40 ± 0.03 |

| isomer | energy |
|---|---|
| CCCC(=N)CN/C=N/C | 0.00 |
| CCCC(=N)CN/C=N\C | 0.25 ± 0.03 |
| CCCC1(N/C=N/C)CN1 | 0.73 ± 0.03 |
| C=C(CCC)NN(C)C=N | 1.00 ± 0.03 |